Easiest reactions found, calculated (electronic energies, gas phase; reactants and products apart; closed-shell steps only)

{
 "reactant": "C=P(C)(C)C.CC(Cl)c1cccs1",
 "reactions_kcal_mol": [
  {
   "product": "CC(Cl)C1=CC2CP(C)(C)(C)C2S1",
   "barrier": 36.4,
   "reaction_energy": 4.0,
   "error": 1.0,
   "type": "[2+2] cycloaddition"
  }
 ]
}
{
 "reactant": "O=[N+]([O-])O.OCCCCl",
 "reactions_kcal_mol": [
  {
   "product": "O.O=[N+]([O-])OCCCCl",
   "barrier": 42.2,
   "reaction_energy": -4.8,
   "error": 0.6
  },
  {
   "product": "OCC(CCl)ON(O)O",
   "barrier": 62.1,
   "reaction_energy": 3.3,
   "error": 2.1,
   "type": "addition"
  }
 ]
}
{
 "reactant": "C=[N+](C)[O-].ClCCC1CC1",
 "reactions_kcal_mol": [
  {
   "product": "CN(CCl)OCCC1CC1",
   "barrier": 33.3,
   "reaction_energy": -14.3,
   "error": 0.7
  },
  {
   "product": "C=[N+](C)[O-].CC(Cl)C1CC1",
   "barrier": 62.5,
   "reaction_energy": -2.8,
   "error": 0.7
  },
  {
   "product": "C=NC.ClCCC1CCO1",
   "barrier": 74.2,
   "reaction_energy": -27.4,
   "error": 0.7
  },
  {
   "product": "CN1CC(CCCl)CCO1",
   "barrier": 75.7,
   "reaction_energy": -40.6,
   "error": 2.1
  }
 ]
}
{
 "reactant": "C=C(C)CCCl.C=[N+](C)[O-]",
 "reactions_kcal_mol": [
  {
   "product": "CN1CCC(C)(CCCl)O1",
   "barrier": 13.3,
   "reaction_energy": -34.0,
   "error": 0.7,
   "type": "[3+2] cycloaddition"
  },
  {
   "product": "CN1CC(C)(CCCl)CO1",
   "barrier": 16.1,
   "reaction_energy": -28.8,
   "error": 0.7,
   "type": "[3+2] cycloaddition"
  },
  {
   "product": "C=C(C)CCON(C)CCl",
   "barrier": 38.7,
   "reaction_energy": -14.2,
   "error": 0.7
  },
  {
   "product": "C=C(C)C(CCl)CN(C)O",
   "barrier": 41.5,
   "reaction_energy": -20.8,
   "error": 0.7,
   "type": "addition"
  },
  {
   "product": "C=C(CCCl)CCN(C)O",
   "barrier": 43.4,
   "reaction_energy": -18.9,
   "error": 0.7,
   "type": "addition"
  }
 ]
}